Calculated reactions (gas phase, no zero-point energy; products apart; closed-shell steps only; ±0.6 kcal/mol)

CC/C(=[N:1]\C(C)[SiH3])[O:2][NH2:3]>>CCC([N:1](C(C)[SiH3])[NH2:3])=[O:2]
broken O2–N3; formed N1–N3
reaction energy -32 kcal/mol, barrier 49 kcal/mol

CC/[C:1](ON)=[N:2]\C(C)[SiH3:3]>>CC[C@H:1](ON)[N:2]1[C@H](C)[SiH2:3]1
broken Si3–H4; formed C1–H4, N2–Si3
reaction energy 12 kcal/mol, barrier 70 kcal/mol

CC/C(ON)=[N:1]\[CH:2](C)[SiH3:3]>>CC/C(ON)=[N:1]\[SiH2:3][CH2:2]C
broken N1–C2, Si3–H4; formed N1–Si3, C2–H4
reaction energy -29 kcal/mol, barrier 76 kcal/mol

CC/C(ON)=[N:1]\[CH:2]([SiH3])[CH3:3]>>CCC(ON)=[NH:1].[SiH3][CH:2]=[CH2:3]
broken N1–C2, C3–H4; formed N1–H4
reaction energy 17 kcal/mol, barrier 78 kcal/mol

CC/[C:1](=[N:2]\C(C)[SiH3])[O:3][NH2:4]>>CC[C:1][NH:2]C(C)[SiH3].[O:3]=[NH:4]
broken C1–O3, N4–H5; formed N2–H5
reaction energy 69 kcal/mol, barrier 79 kcal/mol